Computed activation energies (electronic energies, gas phase; from a machine-learned potential)

# S=N/N=C1\NC1Cl

| product | barrier (kcal/mol) | kind |
|---|---|---|
| S/N=N\C1=NC1Cl | 14.1 ± 0.5 | [1,5] hydrogen shift |
| Cl[C@H]1N[C@@]12N=NS2 | 17.3 ± 0.5 | ring closure (ring of 4) |
| Cl/C=C1/N=NSN1 | 26.7 ± 2.1 | [1,5] shift of a group |
| Cl.S=N/N=C1C=N/1 | 55.9 ± 2.1 | loss of hydrogen chloride |